Addition, calculated (gas phase, no zero-point energy; relative to separate molecules; closed-shell steps only)

(barrier; kcal/mol)
C=CC(=O)CCc1ccccc1.F | CC(F)C(=O)CCc1ccccc1 | 49.3 ± 0.9
C=CC(=O)COC(C)=O.NO | CC(=O)OCC(=O)CCON | 40.1 ± 0.8
CC(=O)/C=C\C(F)F.Nc1ccccc1 | CC(O)(/C=C\C(F)F)Nc1ccccc1 | 41.3 ± 1.1
CC(=O)/C=C/C=O.N | C/C(O)=C/C(N)C=O | 20.0 ± 0.6
C=CC=C.CC/C=C/C(C)=O | C=C[C@@H](C)[C@H](/C=C/C)C(C)=O | 34.7 ± 0.4
CC(=O)/C=C\CCO.OO | CC(O)(/C=C\CCO)OO | 35.9 ± 0.4
C#CCCC(=O)C=C.F | C=CC(=O)CCC(=C)F | 45.9 ± 0.6
C=CC(=O)CBr.Cl | O=C(CBr)CCCl | 42.0 ± 0.5
C=CC(=O)CCl.O=CO | O=COCCC(=O)CCl | 34.9 ± 0.6
C=CC(=C)OC.CC(=O)/C=C/C(F)F | C=C=C(CC(CC(F)F)C(C)=O)OC | 44.4 ± 1.0
CC(=O)O.COC(=O)/C=C/C(C)=O | C=C(O)OC(CC(C)=O)C(=O)OC | 48.9 ± 0.5
C=CCC(=O)C=C.Oc1ccccc1 | C=CCC(=O)CCC1C=CC=CC1=O | 30.2 ± 0.6
C#C/C=C/C(C)=O.CCO | C#C/C=C/C(C)(O)OCC | 35.0 ± 0.4
C#C/C=C/C(C)=O.c1cc[nH]c1 | C=C=CC(C(C)=O)c1cc[nH]c1 | 56.5 ± 0.8
C=CC(=O)CBr.C=COC | C=C=C(CBr)OC(C)OC | 47.4 ± 0.7
C=CC(=C)C.CC(=O)/C=C\F | C=CC(C)COC(=C)/C=C\F | 45.3 ± 0.8
C=CC(=O)CC=O.C=CO | CC(CC=O)C(=O)CC=O | 27.9 ± 0.4
Br.C=CC(C)=O | C=CC(C)(O)Br | 17.5 ± 0.4
C=C1SCSS1.O[C@@H]1C[C@]1(S)Br | C[C@@]1(S[C@]2(Br)C[C@H]2O)SCSS1 | 31.6 ± 2.2
CC(=O)/C=C/c1ccco1.[SiH4] | CC(=O)C([SiH3])/C=C1/CC=CO1 | 61.8 ± 0.8
BO.C#CCC(=O)C=C | BOC(C)C(=O)CC#C | 52.2 ± 0.6
F/C=C(/F)CCl.ONCCF | ON(CCF)C(F)(CF)CCl | 54.2 ± 0.8
C=CC(=O)CCC#N.CCO | N#CCC/C(O)=C/CCCO | 52.3 ± 0.8
FC[C@@H]1C[C@H]1S.SC1CC=CO1 | FC[C@]1([C@H]2CO[C@@H](S)C2)C[C@H]1S | 96.0 ± 0.8
C=CC(=O)CSC.NO | CSCC(=O)CCON | 40.7 ± 0.6